Isomers by computed energy, kJ/mol (gas phase, electronic energies; best shapes found; from a machine-learned potential, ±3 kJ/mol)

C=C(C(C)C=O)C(C)(C)Br  0
C=C(CO)C(=C)C(C)(C)Br  50
CC(C)(Br)C1=C(CO)CC1  70
C=C(C(C)(C)Br)C1(C)CO1  88

O=NOC(=O)C1CC1  0
O=C=CCCON=O  48
O=C(C1CC1)[N+](=O)[O-]  51